Calculated reaction path (gas phase, electronic energies; ±0.6 kcal/mol)

C#CC(=C=NC)C(=N)CCC → C=C=C=C=NC.CCCC#N

23
reactant, positions in Å
C -0.2 -1.8 -3.5
C -0.1 -1.5 -2.3
C -0.1 -1.2 -0.9
C 1.1 -1.3 -0.2
N 2.1 -1.5 0.4
C 3.1 -0.5 0.6
C -1.3 -0.6 -0.3
N -2.4 -0.5 -0.9
C -1.2 -0.2 1.2
C -0.5 1.1 1.3
C -1.2 2.3 0.7
H -0.3 -2.1 -4.5
H 3.2 -0.3 1.7
H 4.1 -1.0 0.4
H 3.0 0.4 0.1
H -2.3 -0.9 -1.8
H -0.7 -1.0 1.7
H -2.2 -0.1 1.6
H -0.4 1.4 2.4
H 0.6 1.1 0.9
H -0.7 3.2 0.8
H -2.2 2.4 1.1
H -1.3 2.1 -0.4

23
transition state, 49.2 kcal/mol above the reactant
C -0.8 -1.6 -3.2
C 0.1 -1.6 -2.3
C 0.4 -1.3 -1.0
C 1.3 -1.4 -0.1
N 2.1 -1.5 0.8
C 3.1 -0.5 1.1
C -1.4 -0.6 -0.4
N -2.2 -0.5 -1.3
C -1.2 -0.2 1.0
C -0.5 1.2 1.1
C -1.3 2.3 0.5
H -1.0 -1.8 -4.2
H 3.0 -0.2 2.2
H 4.1 -1.0 1.0
H 3.0 0.4 0.5
H -1.7 -1.1 -2.4
H -0.6 -1.0 1.5
H -2.2 -0.1 1.5
H -0.3 1.3 2.2
H 0.5 1.1 0.6
H -0.8 3.3 0.7
H -2.3 2.4 1.0
H -1.5 2.2 -0.5

23
product, 10.6 kcal/mol relative to the reactant
C -0.4 -1.8 -3.3
C 0.3 -1.7 -2.2
C 1.0 -1.6 -1.1
C 1.7 -1.4 -0.1
N 2.3 -1.3 1.0
C 3.1 -0.2 1.4
C -2.3 -0.3 -0.4
N -2.8 -0.4 -1.4
C -1.5 -0.2 0.8
C -0.6 1.0 0.9
C -1.4 2.3 0.8
H -0.0 -2.3 -4.2
H 2.8 0.2 2.4
H 4.1 -0.6 1.5
H 3.1 0.6 0.6
H -1.4 -1.4 -3.3
H -0.9 -1.1 1.0
H -2.2 -0.1 1.7
H -0.0 1.0 1.8
H 0.1 1.0 0.0
H -0.7 3.2 0.8
H -2.1 2.4 1.6
H -2.0 2.4 -0.1

Changing bonds at start, saddle and product (Å; atoms numbered as listed): C3-C7 1.49, 2.06, 3.59; N8-H16 1.02, 1.37, 2.57; C1-H16 2.86, 1.30, 1.08


CN=C=C(C)O → C[NH+]=C=C(C)[O-] ([1,4] hydrogen shift)

13
reactant, positions in Å
C -1.0 -0.2 -2.3
N -1.2 0.4 -1.0
C -0.5 0.1 -0.0
C 0.2 -0.1 1.1
C 1.4 0.7 1.5
O -0.2 -1.0 2.0
H -0.8 0.6 -3.0
H -1.8 -0.7 -2.6
H -0.1 -0.9 -2.3
H 2.2 0.0 1.6
H 1.2 1.2 2.4
H 1.6 1.5 0.7
H -1.0 -1.4 1.8

13
transition state, 34.0 kcal/mol above the reactant
C -1.2 -0.9 -2.0
N -0.8 -0.4 -0.7
C 0.3 0.3 -0.5
C 0.4 0.3 0.9
C 1.3 1.2 1.7
O -0.1 -0.7 1.5
H -0.5 -0.4 -2.8
H -2.2 -0.6 -2.2
H -1.1 -2.0 -2.1
H 2.3 0.9 1.7
H 1.0 1.3 2.7
H 1.3 2.2 1.2
H -0.8 -0.9 0.7

13
product, 5.0 kcal/mol relative to the reactant
C -1.0 -0.9 -2.0
N -0.6 -0.6 -0.7
C 0.5 -0.2 -0.3
C 0.6 -0.0 1.2
C 1.0 1.4 1.7
O 0.4 -0.9 2.0
H -0.0 -0.8 -2.6
H -1.7 -0.2 -2.4
H -1.3 -1.9 -2.1
H 2.1 1.5 1.5
H 0.8 1.5 2.7
H 0.5 2.1 1.1
H -1.4 -0.7 -0.0

Bond lengths, start to saddle to product (Å; atoms in order): O6-H13 0.96, 1.12, 2.71; N2-H13 3.32, 1.49, 1.02